Calculated reactions (electronic energies, gas phase; relative to separate molecules; closed-shell steps only)

**ClC1=NCC=N1.O[C@H]1C[C@H]2ON12**

| product | barrier (kcal/mol) | kind |
|---|---|---|
| Cl[C@@]1(O[C@H]2C[C@H]3ON32)N=CCN1 | 41.1 ± 0.8 | addition |
| ClC1=NC[C@H](O[C@H]2C[C@H]3ON32)N1 | 41.9 ± 0.8 | addition |
| O[C@H]1C[C@@]2([C@@H]3CNC(Cl)=N3)ON12 | 59.4 ± 0.8 | addition |
| O[C@@]1([C@@H]2CNC(Cl)=N2)C[C@H]2ON21 | 60.6 ± 0.9 | addition |
| O[C@H]1[C@H]([C@H]2CNC(Cl)=N2)[C@H]2ON12 | 62.2 ± 0.9 | addition |

**CCCCCOC(C)(N)Cl**

| product | barrier (kcal/mol) | kind |
|---|---|---|
| CCCCCOC(C)=N.Cl | 13.6 ± 0.7 | loss of hydrogen chloride |
| C=CCCC.CC(N)(O)Cl | 53.0 ± 0.7 |  |
| CC(=N)Cl.CCCCCO | 59.7 ± 0.7 |  |
| CCCCCNC(C)=O.Cl | 66.4 ± 0.7 | loss of hydrogen chloride |
| C=C(N)OCCCCC.Cl | 78.7 ± 0.7 | loss of hydrogen chloride |

**C[SiH2][C@H]1C[C@@](C)(N)S[C@]1(F)Cl**

| product | barrier (kcal/mol) | kind |
|---|---|---|
| C[SiH2]C1=C(F)SC(C)(N)C1.Cl | 36.4 ± 0.8 | loss of hydrogen chloride |
| C[SiH2][C@@H](CC(C)=N)[C@](F)(S)Cl | 37.4 ± 0.8 |  |
| C[SiH2][C@@H](/C=C(\C)N)[C@](F)(S)Cl | 44.8 ± 0.8 |  |
| C.C[C@]12C[C@H]([SiH2]N1)[C@@](F)(Cl)S2 | 62.5 ± 0.8 | loss of methane |
| C[SiH2]/C(CC(C)(N)S)=C(/F)Cl | 76.5 ± 0.8 |  |
| C[SiH2][C@H]1C[C@@H](N)CS[C@]1(F)Cl | 80.0 ± 0.8 |  |
| C[SiH2][C@@H](C)[C@@](F)(Cl)SC(C)=N | 105.2 ± 0.8 |  |

**COC(=O)CN=C=[O+]C(C)(C)C**

| product | barrier (kcal/mol) | kind |
|---|---|---|
| COC(=O)CN=C=[O+]CC(C)C | 23.1 ± 0.8 |  |
| CO/C(O)=C\N=C=[O+]C(C)(C)C | 66.3 ± 0.8 | [1,3] hydrogen shift |
| COC(=O)CN(C)[C][O+]=C(C)C | 101.9 ± 0.8 | [1,4] shift of a group |

**BN(C)CC(=C)C**

| product | barrier (kcal/mol) | kind |
|---|---|---|
| CC1CBN(C)C1 | 47.5 ± 0.5 |  |
| B=NC.C=C(C)C | 61.3 ± 0.5 |  |
| BN(C)[C@H]1C[C@@H]1C | 82.3 ± 2.1 |  |

**CCCC1(C)CN1O**

| product | barrier (kcal/mol) | kind |
|---|---|---|
| CCCC1(C)C[NH+]1[O-] | 52.6 ± 0.6 | [1,2] hydrogen shift |
| C=C(CCC)CNO | 56.9 ± 0.6 |  |
| CCCC1(C)C=N1.O | 61.7 ± 2.1 | loss of water |

**C=CN=C=C(C)/C(C)=C(/F)Cl**

| product | barrier (kcal/mol) | kind |
|---|---|---|
| C=C/N=C1\C(C)=C(C)C1(F)Cl | 32.8 ± 0.8 | ring closure (ring of 4) |
| C=CC(F)(Cl)/C(C)=C(/C)C#N | 56.9 ± 0.8 | [1,5] shift of a group |
| C=C(C1=NC1C)/C(C)=C(/F)Cl | 57.9 ± 0.8 |  |
| C=C1N=C1/C(C)=C(/C)C(F)Cl | 73.6 ± 0.8 |  |

**CC(Cl)(CBr)CCN**

| product | barrier (kcal/mol) | kind |
|---|---|---|
| C/C(=C\Br)CCN.Cl | 52.9 ± 0.6 | loss of hydrogen chloride |
| C/C(=C\CN)CBr.Cl | 53.1 ± 0.6 | loss of hydrogen chloride |
| C=C(CBr)CCN.Cl | 57.4 ± 0.6 | loss of hydrogen chloride |
| CCC(Cl)(Br)CCN | 71.6 ± 0.7 |  |
| NCCC(CCl)CBr | 75.2 ± 0.6 |  |